Loss of ketene, calculated barrier and reaction energy (gas phase, electronic energies; products apart; closed-shell steps only)

(barrier, reaction energy; kJ/mol)
- CC(=O)NCCF → C=C=O.NCCF: 323 ± 2, 178 ± 2
- CNC(=O)COC(C)=O → C=C=O.CNC(=O)CO: 328 ± 3, 161 ± 3
- CC(=O)OC(=S)OC(N)=O → C=C=O.NC(=O)OC(=O)S: 133 ± 3, 87 ± 3
- CC(=O)Oc1cc(=O)[nH]c(=O)[nH]1 → C=C=O.O=C1CC(=O)NC(=O)N1: 203 ± 4, 86 ± 4
- [N-]=[N+]=NC(=O)CC(=O)NCC=O → C=C=O.[N-]=[N+]=NC(=O)NCC=O: 315 ± 4, 120 ± 4
- CC(=O)CC(=O)NCCCO → C=C=O.CC(=O)NCCCO: 376 ± 3, 100 ± 3
- COCNC(C)=O → C=C=O.COCN: 325 ± 2, 169 ± 2
- CSNC(C)=O → C=C=O.CSN: 325 ± 2, 163 ± 2
- C#COC(N)(F)NS → C=C=O.N=C(F)NS: 62 ± 2, -83 ± 2
- CC(=O)NCF → C=C=O.NCF: 332 ± 2, 155 ± 2
- C#COC(N)CCN → C=C=O.N=CCCN: 59 ± 2, -65 ± 2
- CC(=O)NCC(=O)NCCCl → C=C=O.NCC(=O)NCCCl: 321 ± 3, 174 ± 3